Computed reactant, transition state and product (gas phase, electronic energies; from a machine-learned potential, ±2 kJ/mol)

CCN1C[SiH](OC)O1 → C=[N+](CC)[SiH]([O-])OC

Start (Å)
C 0.877 -0.243 2.931
C 1.367 0.069 1.533
N 0.484 1.013 0.862
C 0.878 1.235 -0.562
Si -0.786 0.534 -0.989
O -0.798 -0.782 -1.930
C -1.835 -1.182 -2.809
O -0.806 0.261 0.645
H -0.115 -0.684 2.891
H 1.553 -0.945 3.418
H 0.828 0.666 3.527
H 1.466 -0.848 0.939
H 2.341 0.562 1.563
H 1.720 0.608 -0.862
H 1.102 2.280 -0.753
H -1.876 1.409 -1.461
H -2.615 -0.422 -2.880
H -1.412 -1.348 -3.798
H -2.274 -2.110 -2.451

Saddle point (Å), 81 kJ/mol above the start
C 0.874 0.061 3.021
C 1.443 0.155 1.626
N 0.581 0.881 0.713
C 0.897 0.792 -0.615
Si -0.913 -0.021 -0.635
O -1.100 -1.063 -1.858
C -1.809 -0.822 -3.061
O -0.819 -0.648 0.806
H -0.023 -0.551 3.010
H 1.610 -0.385 3.689
H 0.622 1.051 3.394
H 1.697 -0.825 1.215
H 2.357 0.764 1.621
H 1.713 0.141 -0.925
H 0.757 1.718 -1.165
H -1.801 1.132 -0.881
H -2.353 0.123 -3.024
H -1.111 -0.798 -3.896
H -2.518 -1.632 -3.217

Product (Å), -163 kJ/mol from the start
C 0.747 0.534 2.533
C 1.356 -0.297 1.419
N 0.836 0.129 0.113
C 1.610 0.621 -0.766
Si -1.007 -0.265 -0.200
O -0.878 -0.169 -1.838
C -1.986 -0.494 -2.663
O -1.287 -1.561 0.558
H -0.332 0.401 2.560
H 1.155 0.205 3.486
H 0.974 1.593 2.406
H 1.059 -1.337 1.527
H 2.444 -0.213 1.402
H 2.668 0.748 -0.561
H 1.192 0.895 -1.725
H -1.633 1.006 0.231
H -2.849 0.133 -2.427
H -1.702 -0.318 -3.698
H -2.266 -1.540 -2.539

Changing bonds at start, saddle and product (Å; atoms numbered as listed): N3–O8 1.51, 2.08, 2.75; C4–Si5 1.85, 1.98, 2.82; N3–Si5 2.30, 2.20, 1.91


C=C[C@H]1N2[SiH2][C@@]12C → C/C=C\[C-](C)[N+]#[SiH]

Start (Å)
C -1.719 -0.260 -1.586
C -0.399 -0.375 -1.724
C 0.559 -0.547 -0.601
N 1.438 0.572 -0.176
Si 0.240 1.696 0.427
C 0.313 -0.082 0.777
C 0.757 -0.851 1.980
H -2.361 -0.143 -2.447
H -2.181 -0.279 -0.608
H 0.041 -0.361 -2.715
H 1.136 -1.467 -0.676
H -0.791 2.341 -0.397
H 0.785 2.593 1.455
H -0.060 -1.464 2.360
H 1.079 -0.185 2.780
H 1.590 -1.506 1.721

Saddle point (Å), 202 kJ/mol above the start
C -1.579 0.372 -1.312
C -0.510 -0.510 -1.608
C 0.419 -0.834 -0.648
N 1.637 0.761 0.134
Si 0.181 1.590 0.429
C 0.544 -0.184 0.673
C 0.897 -0.987 1.887
H -2.178 0.743 -2.136
H -2.128 0.226 -0.392
H -0.299 -0.748 -2.642
H 1.262 -1.462 -0.916
H -0.931 1.550 -0.813
H 0.134 2.741 1.336
H 0.052 -1.594 2.211
H 1.192 -0.334 2.706
H 1.736 -1.649 1.661

Product (Å), -110 kJ/mol from the start
C -1.711 0.577 -1.224
C -0.560 -0.301 -1.588
C 0.449 -0.685 -0.797
N 0.477 0.898 1.017
Si 0.039 2.389 1.609
C 0.666 -0.285 0.607
C 1.176 -1.358 1.531
H -2.636 0.160 -1.621
H -1.812 0.702 -0.151
H -0.558 -0.690 -2.600
H 1.173 -1.392 -1.188
H -1.593 1.569 -1.665
H 1.409 3.001 1.387
H 0.451 -2.170 1.591
H 1.354 -0.953 2.522
H 2.103 -1.781 1.139

Bond lengths, start to saddle to product (Å; atoms in order): C3–N4 1.49, 2.15, 2.41; Si5–C6 1.81, 1.83, 2.92; Si5–H12 1.47, 1.67, 3.75; C1–H12 3.01, 1.43, 1.09